Computed reactions, easiest found (gas phase, no zero-point energy; relative to separate molecules; products apart, ions in contact; closed-shell steps only; machine-learned potential)

Cc1ccc(CN[O-])cc1

| product | barrier (kcal/mol) | reaction energy (kcal/mol) |
|---|---|---|
| Cc1c[c-]c(CNO)cc1 | 13.9 ± 0.7 | 13.4 ± 0.7 |
| Cc1ccc(C=N)cc1.[OH-] | 25.8 ± 0.7 | -40.1 ± 0.7 |
| Cc1ccc(C[N-]O)cc1 | 32.8 ± 0.7 | 10.5 ± 0.7 |
| C=N.Cc1ccc([O-])cc1 | 43.3 ± 0.8 | -49.4 ± 0.7 |
| CC12C=C[C-](C=C1)CNO2 | 62.9 ± 0.7 | 54.5 ± 0.8 |
| Cc1[c-]cc(CNO)cc1 | 70.4 ± 0.7 | 19.1 ± 0.7 |

CSC1=CCC(C)(O)C1

| product | barrier (kcal/mol) | reaction energy (kcal/mol) |
|---|---|---|
| CSC1=CCC(C)=C1.O | 68.0 ± 0.6 | 12.8 ± 0.6 |
| C=CC(CC(C)=O)SC | 68.4 ± 0.7 | 9.1 ± 0.6 |
| CSC1=CC=C(C)C1.O | 68.8 ± 0.6 | 11.0 ± 0.6 |
| CS/C(C)=C/CC(C)=O | 84.1 ± 0.6 | 6.0 ± 0.6 |
| C/C=C(\CC(C)=O)SC | 85.5 ± 0.6 | 7.2 ± 0.6 |
| C.CSC1=CCC(=O)C1 | 93.6 ± 0.6 | 10.4 ± 0.6 |

C#CC(F)=S.CCOC1SS1

| product | barrier (kcal/mol) | reaction energy (kcal/mol) |
|---|---|---|
| CCOC1S[S+]1C=C=C(F)[S-] | 15.0 ± 0.8 | 12.4 ± 0.8 |
| CCOC1(C=C=C(F)S)SS1 | 59.1 ± 0.8 | -19.3 ± 0.8 |

CNC[C@@H](C)[C@H](C)O

| product | barrier (kcal/mol) | reaction energy (kcal/mol) |
|---|---|---|
| C/C=C(\C)CNC.O | 73.3 ± 0.6 | 12.3 ± 0.6 |
| C.CNCC(C)C=O | 88.9 ± 0.6 | 11.2 ± 0.6 |
| CC=O.CCCNC | 90.6 ± 0.6 | 14.9 ± 0.6 |
| CC[C@H](NC)[C@H](C)O | 122.0 ± 0.6 | -1.8 ± 0.6 |

CCC(Cl)C=C=C=C(C)C

| product | barrier (kcal/mol) | reaction energy (kcal/mol) |
|---|---|---|
| C/C=C/C=C=C=C(C)C.Cl | 46.9 ± 0.8 | 13.8 ± 0.7 |
| C=C.CC(C)=C=C/C=C/Cl | 61.7 ± 0.7 | 20.0 ± 0.7 |
| CC/C(Cl)=C\C#CC(C)C | 66.3 ± 0.7 | -9.0 ± 0.7 |
| CC(C)C#C[C@@H]1[C@@H](C)[C@H]1Cl | 76.1 ± 0.7 | 2.8 ± 0.7 |
| CC1(C)C=C=CC(Cl)CC1 | 111.1 ± 0.8 | -8.8 ± 0.7 |

CCC1(Cl)OO1.O=C=C=C=CS

| product | barrier (kcal/mol) | reaction energy (kcal/mol) |
|---|---|---|
| CCC([O-])(Cl)OC(=O)C#CC=[SH+] | 10.0 ± 2.2 | -38.6 ± 2.2 |
| CCC(=O)[O-].O=C(Cl)C#CC=[SH+] | 16.7 ± 2.2 | -44.0 ± 2.2 |
| CCC(=O)O/C(C=S)=C\C(=O)Cl | 16.7 ± 2.2 | -132.4 ± 0.8 |
| CCC(=O)O.O=C=C=C=C=[SH+].[Cl-] | 19.6 ± 2.2 | -26.0 ± 2.2 |

O=C(S)C(=O)Cl.O=C=C=CCCl

| product | barrier (kcal/mol) | reaction energy (kcal/mol) |
|---|---|---|
| O=C(/C=C/CCl)OC(=S)C(=O)Cl | 2.9 ± 0.9 | -38.7 ± 0.8 |
| O=C(C#CCCl)OC(Cl)C(=O)S | 30.8 ± 0.8 | -15.8 ± 0.8 |
| O=C(Cl)C(O)(S)C(=O)C#CCCl | 32.2 ± 0.8 | -11.0 ± 0.8 |
| O=C=C(/C=C/Cl)OC(S)C(=O)Cl | 43.9 ± 0.8 | -4.3 ± 0.8 |

C/N=C(/S)SCC(C)C

| product | barrier (kcal/mol) | reaction energy (kcal/mol) |
|---|---|---|
| CNC(=S)SCC(C)C | 23.1 ± 0.6 | -14.3 ± 0.6 |
| CC(C)CS.CN=C=S | 36.7 ± 0.6 | 4.6 ± 0.6 |
| C/N=C\SSCC(C)C | 71.5 ± 0.7 | -2.5 ± 0.6 |
| C=C(C)C.CN=C(S)S | 71.9 ± 0.6 | 21.5 ± 0.6 |
| CC(C)CN(C)C(=S)S | 75.0 ± 0.8 | -8.6 ± 0.6 |